Computed reactant, transition state and product (gas phase, no zero-point energy; from a machine-learned potential, ±2 kJ/mol)

C=C1[C@@H](N)O[C@H]1C → C=C(C=N)C(C)O

Start (Å)
C 1.2 1.1 -1.1
C 0.4 0.1 -0.7
C -1.1 0.0 -0.4
C -1.7 1.1 0.5
O -0.8 -1.2 0.3
C 0.6 -1.3 -0.1
N 1.6 -1.4 0.9
H 2.3 0.9 -1.2
H 0.8 2.0 -1.4
H -1.7 -0.2 -1.2
H -1.1 1.2 1.4
H -2.7 0.7 0.9
H -1.8 2.0 -0.0
H 0.7 -2.0 -0.9
H 1.5 -0.7 1.6
H 1.6 -2.3 1.3

Saddle point (Å), 191 kJ/mol above the start
C 1.1 1.0 -1.2
C 0.4 0.0 -0.6
C -1.1 -0.1 -0.1
C -1.5 1.2 0.6
O -1.1 -1.1 0.7
C 1.0 -1.3 -0.3
N 1.4 -1.6 0.9
H 2.1 0.9 -1.5
H 0.6 2.0 -1.4
H -1.7 -0.2 -1.0
H -0.9 1.5 1.4
H -2.6 1.1 0.9
H -1.5 2.1 -0.1
H 1.3 -1.9 -1.1
H 0.8 -1.1 1.6
H 1.8 -2.5 1.1

Product (Å), -52 kJ/mol from the start
C 1.2 1.1 -0.8
C 0.5 -0.0 -0.3
C -0.8 0.0 0.3
C -1.5 1.4 0.3
O -0.8 -0.5 1.6
C 1.2 -1.3 -0.4
N 0.7 -2.4 0.1
H 2.2 1.0 -1.3
H 0.8 2.0 -0.8
H -1.5 -0.6 -0.4
H -0.8 2.1 0.9
H -2.4 1.3 0.8
H -1.6 1.8 -0.7
H 2.2 -1.3 -0.9
H -0.5 -1.4 1.5
H 1.3 -3.2 -0.0

Bond lengths, start to saddle to product (Å; atoms in order): O5–C6 1.47, 2.32, 2.96; N7–H15 1.01, 1.03, 2.06; O5–H15 2.65, 2.06, 0.97


C#CC(C)(N)/C(=C/Cl)C(=O)Cl → C#CC(C)=N.O=C(Cl)/C=C\Cl

Start (Å)
C 2.8 -0.1 0.1
C 1.6 0.1 0.3
C 0.2 0.4 0.5
C -0.1 1.9 0.2
N -0.2 0.2 1.9
C -0.6 -0.5 -0.5
C -1.7 -1.2 -0.1
Cl -2.6 -2.2 -1.2
C -0.1 -0.5 -1.9
O -0.1 0.4 -2.6
Cl 0.6 -2.1 -2.3
H 3.8 -0.3 -0.0
H 0.5 2.5 0.8
H 0.1 2.1 -0.9
H -1.2 2.1 0.3
H -1.1 0.4 2.1
H 0.0 -0.8 2.2
H -2.0 -1.2 0.9

Saddle point (Å), 254 kJ/mol above the start
C 3.1 -0.1 -0.1
C 2.1 0.3 0.4
C 0.8 0.7 0.9
C 0.2 1.9 0.4
N 0.3 0.0 1.9
C -1.4 -0.7 -0.5
C -2.6 -1.2 -0.4
Cl -3.5 -2.0 -1.8
C -0.5 -0.6 -1.6
O -0.2 0.4 -2.3
Cl 0.6 -2.1 -1.7
H 4.0 -0.5 -0.6
H 0.9 2.8 0.5
H 0.0 1.7 -0.7
H -0.7 2.1 0.9
H -0.6 0.2 2.2
H 0.7 -0.8 2.2
H -3.2 -1.2 0.4

Product (Å), 34 kJ/mol from the start
C 3.8 0.7 -0.4
C 2.7 0.8 -0.1
C 1.3 1.0 0.3
C 0.5 2.0 -0.4
N 0.8 0.2 1.2
C -1.9 -1.3 0.5
C -3.2 -1.0 0.4
Cl -4.1 -0.8 -1.1
C -1.0 -1.5 -0.6
O -1.0 -0.9 -1.6
Cl 0.2 -2.7 -0.2
H 4.8 0.6 -0.7
H 0.9 3.0 -0.2
H 0.5 1.8 -1.4
H -0.5 2.0 0.1
H -1.5 -1.4 1.5
H 1.5 -0.5 1.6
H -3.9 -0.9 1.3

Bond lengths, start to saddle to product (Å; atoms in order): C3–C6 1.54, 3.01, 3.95; N5–H16 1.01, 1.01, 2.86; C6–H16 2.79, 2.93, 1.08


C=NCC(C)N=C → C=NCC/N=C/C ([3,3] sigmatropic shift)

Start (Å)
C 1.6 0.7 1.9
N 1.7 0.3 0.7
C 0.8 -0.8 0.3
C -0.2 -0.3 -0.7
C -1.0 -1.4 -1.3
N -1.1 0.7 -0.0
C -1.1 1.9 -0.4
H 0.9 0.3 2.7
H 2.3 1.5 2.2
H 1.3 -1.6 -0.1
H 0.2 -1.2 1.2
H 0.3 0.3 -1.5
H -1.6 -1.9 -0.5
H -0.4 -2.1 -1.8
H -1.8 -1.0 -2.0
H -0.4 2.3 -1.1
H -1.7 2.6 0.1

Saddle point (Å), 121 kJ/mol above the start
C 1.0 1.1 1.4
N 1.6 0.3 0.6
C 1.0 -0.9 0.3
C -0.4 -0.3 -0.8
C -1.1 -1.5 -1.2
N -1.0 0.6 -0.0
C -0.4 1.7 0.3
H 0.3 0.7 2.2
H 1.5 2.0 1.7
H 1.5 -1.6 -0.3
H 0.3 -1.3 1.1
H 0.2 0.2 -1.6
H -1.7 -1.9 -0.4
H -0.4 -2.3 -1.7
H -1.9 -1.3 -2.0
H 0.2 2.2 -0.5
H -0.9 2.4 0.9

Product (Å), -13 kJ/mol from the start
C 0.9 1.0 1.4
N 1.8 0.1 0.7
C 1.9 -1.1 1.1
C -0.9 0.0 -1.2
C -1.8 -1.1 -1.7
N -1.0 0.4 -0.0
C -0.1 1.5 0.4
H 0.4 0.5 2.2
H 1.5 1.8 1.8
H 2.5 -1.8 0.6
H 1.2 -1.5 1.9
H -0.3 0.5 -1.9
H -2.4 -1.5 -0.9
H -1.1 -1.9 -2.1
H -2.4 -0.8 -2.6
H 0.4 1.9 -0.5
H -0.7 2.2 0.8

Bond lengths, start to saddle to product (Å; atoms in order): C3–C4 1.53, 1.86, 3.81; C1–C7 3.71, 1.87, 1.52